Calculated reactions, lowest barriers found (electronic energies, gas phase; relative to separate molecules; products apart, ions in contact; machine-learned potential)

{
  "reactant": "C/C=C/[N+](=O)[O-].[SiH4]",
  "reactions_ev": [
    {
      "product": "C/C=C/N(O)O[SiH3]",
      "barrier": 1.63,
      "reaction_energy": -1.29,
      "error": 0.02,
      "type": "addition"
    },
    {
      "product": "C/C=C/[NH+]=O.[O-][SiH3]",
      "barrier": 2.05,
      "reaction_energy": -0.47,
      "error": 0.02
    },
    {
      "product": "CC/C=[N+](\\[O-])O[SiH3]",
      "barrier": 2.21,
      "reaction_energy": -1.74,
      "error": 0.02,
      "type": "addition"
    }
  ]
}


{
  "reactant": "O=[N+]([O-])/C=C\\[SiH3].[SiH4]",
  "reactions_ev": [
    {
      "product": "ON(/C=C\\[SiH3])O[SiH3]",
      "barrier": 1.67,
      "reaction_energy": -1.35,
      "error": 0.02,
      "type": "addition"
    }
  ]
}


{
  "reactant": "O=[N+]([O-])/C=C\\C1CCC1.[SiH4]",
  "reactions_ev": [
    {
      "product": "[O-]/[N+](=C/CC1CCC1)O[SiH3]",
      "barrier": 1.31,
      "reaction_energy": -1.78,
      "error": 0.03,
      "type": "addition"
    },
    {
      "product": "[O-]/[N+](O)=C/C([SiH3])C1CCC1",
      "barrier": 1.95,
      "reaction_energy": -0.81,
      "error": 0.03,
      "type": "addition"
    }
  ]
}


{
  "reactant": "O=[N+]([O-])/C=C/[SiH3].[SiH4]",
  "reactions_ev": [
    {
      "product": "[O-][NH+](/C=C/[SiH3])O[SiH3]",
      "barrier": 2.04,
      "reaction_energy": -0.67,
      "error": 0.02,
      "type": "addition"
    },
    {
      "product": "[O-]/[N+](=C\\C[SiH3])O[SiH3]",
      "barrier": 2.22,
      "reaction_energy": -1.84,
      "error": 0.02,
      "type": "addition"
    }
  ]
}


{
  "reactant": "CN(C)C.O=[N+]([O-])/C=C\\C1CCC1",
  "reactions_ev": [
    {
      "product": "C=[N+](C)C.[O-]N(O)/C=C\\C1CCC1",
      "barrier": 1.96,
      "reaction_energy": 1.82,
      "error": 0.1,
      "type": "hydrogen transfer between molecules"
    }
  ]
}


{
  "reactant": "CC#C/C=C/[N+](=O)[O-].CN(C)C",
  "reactions_ev": [
    {
      "product": "CC#CC=C=[N+]([O-])[O-].C[NH+](C)C",
      "barrier": 1.3,
      "reaction_energy": 1.26,
      "error": 0.04,
      "type": "hydrogen transfer between molecules"
    },
    {
      "product": "CC#CCC(CN(C)C)[N+](=O)[O-]",
      "barrier": 1.73,
      "reaction_energy": -1.1,
      "error": 0.04,
      "type": "addition"
    }
  ]
}


{
  "reactant": "CC(C)/C=C/[N+](=O)[O-].CN(C)C",
  "reactions_ev": [
    {
      "product": "C=[N+](C)C.CC(C)/C=C/N([O-])O",
      "barrier": 2.03,
      "reaction_energy": 1.87,
      "error": 0.09,
      "type": "hydrogen transfer between molecules"
    }
  ]
}


{
  "reactant": "CN(C)C.NC/C=C/[N+](=O)[O-]",
  "reactions_ev": [
    {
      "product": "C=[N+](C)C.NC/C=C/N([O-])O",
      "barrier": 2.12,
      "reaction_energy": 1.93,
      "error": 0.09,
      "type": "hydrogen transfer between molecules"
    },
    {
      "product": "C[N+](C)(C)[O-].NC/C=C/N=O",
      "barrier": 2.71,
      "reaction_energy": 1.54,
      "error": 0.03,
      "type": "substitution at oxygen"
    }
  ]
}